[R]c1ccco1 with borane (addition): computed barriers for 9 substituents R (electronic energies, gas phase; relative to separate molecules; lowest routes found; from a machine-learned potential, ±0.6 kcal/mol)

R = trifluoromethyl: B.FC(F)(F)c1ccco1 → B[C@H]1C=CO[C@@H]1C(F)(F)F

| R | barrier (kcal/mol) | reaction energy (kcal/mol) |
|---|---|---|
| trifluoromethyl | 3.5 | -15.3 |
| dihydroxyboryl | 9.9 | -8.6 |
| isopropyl | -1.5 | -14.6 |
| mercapto | 3.1 | -16.9 |
| cyclobutyl | -0.3 | -12.2 |
| isopropenyl | 3.6 | -9.5 |
| bromo | 3.1 | -24.9 |
| dimethylphosphino | 3.1 | -11.5 |
| fluoromethyl | 0.6 | -17.8 |